Easiest reactions found, calculated (gas phase, electronic energies; products apart, ions in contact; closed-shell steps only; machine-learned potential, ±3 kJ/mol)

# C[C@H]1CCN[C@@H]1NS
- C[C@H]1CC[NH2+][C@@H]1[N-]S: barrier 196 kJ/mol; ΔE = 175 kJ/mol
- CC(/C=N/S)CCN: barrier 199 kJ/mol; ΔE = 29 kJ/mol
- CC1C=NCC1.NS: barrier 225 kJ/mol; ΔE = 54 kJ/mol
- CC1=CNCC1.NS: barrier 248 kJ/mol; ΔE = 75 kJ/mol
- CC1CCNC1=[NH2+].[SH-]: barrier 263 kJ/mol; ΔE = -52 kJ/mol


# C=N[C@]1([C@@H](N)Cl)CCC1=C
- C=NC1(C=N)CCC1=C.Cl: barrier 104 kJ/mol; ΔE = 83 kJ/mol
- C=NC1=C(C)CC1.N=CCl: barrier 227 kJ/mol; ΔE = 87 kJ/mol
- C=NC1(C=N)CC=C1C.Cl: barrier 253 kJ/mol; ΔE = 80 kJ/mol
- C#CCC/C(=N\C)C(N)Cl: barrier 295 kJ/mol; ΔE = 36 kJ/mol


# CN[C@](F)([SiH3])C(=C=O)[C@H](C)N
- CN[C@](F)([SiH3])[C@@H]1C(=O)N[C@H]1C: barrier 270 kJ/mol; ΔE = -77 kJ/mol
- CN[C@](F)([SiH3])C1=C(O)N[C@H]1C: barrier 276 kJ/mol; ΔE = 47 kJ/mol
- CN[C@]1(F)[SiH2]C(O)=C1[C@H](C)N: barrier 294 kJ/mol; ΔE = -22 kJ/mol